Computed reactions, easiest found (gas phase, no zero-point energy; products apart; from a machine-learned potential, ±0.6 kcal/mol)

Start: N=N[C@H]1OCC[C@H](O)O1
- N#N.[CH]OCCC(O)O: barrier 47.6 kcal/mol; reaction energy 13.7 kcal/mol
- N=NC(O)OCCC=O: barrier 51.1 kcal/mol; reaction energy 6.7 kcal/mol
- N/N=C\OCCC(=O)O: barrier 68.4 kcal/mol; reaction energy -22.3 kcal/mol